Easiest reactions found, calculated (gas phase, electronic energies; machine-learned potential)

reaction, reaction energy, barrier (kJ/mol)
C[C@@]12C(=S)CNN1[C@H]2O>>CC1=C([S-])CN/[N+]1=C/O  2 ± 3  159 ± 3
C[C@@]12C(=S)CNN1[C@H]2O>>CC1(C=O)NNCC1=S  -58 ± 3  194 ± 3
O[C@@H]1S[C@]12CSCS2>>O=CC1(S)CSCS1  -21 ± 2  126 ± 2
O[C@@H]1S[C@]12CSCS2>>OC1SCSCC1=S  -8 ± 2  142 ± 3
O[C@@H]1S[C@]12CSCS2>>OC([S-])C1=[S+]CSC1  156 ± 9  163 ± 9
O[C@@H]1S[C@]12CSCS2>>OC1(C=S)CSCS1  -6 ± 2  184 ± 2
O[C@@H]1S[C@]12CSCS2>>OC(S)C1=CSCS1  -4 ± 2  195 ± 2